Calculated reactions, lowest barriers found (gas phase, no zero-point energy; reactants and products apart; closed-shell steps only)

Reactant: OC#C/C(F)=C\S
Product: OC=C=C(F)C=S
Reaction energy: -31 ± 2 kJ/mol
Barrier: 112 ± 2 kJ/mol

Reactant: OC#C/C(F)=C\S
Product: F.O=C=C=C=CS
Reaction energy: 6 ± 2 kJ/mol
Barrier: 248 ± 2 kJ/mol

Reactant: OC#C/C(F)=C\S
Product: O=C=C/C(F)=C\S
Reaction energy: -132 ± 2 kJ/mol
Barrier: 249 ± 2 kJ/mol

Reactant: OC#C/C(F)=C\S
Product: O=C=C=C(F)CS
Reaction energy: -85 ± 2 kJ/mol
Barrier: 249 ± 2 kJ/mol

Reactant: OC#C/C(F)=C\S
Product: OC(F)=C=C=CS
Reaction energy: -4 ± 2 kJ/mol
Barrier: 269 ± 2 kJ/mol


Reactant: COC1=NC1F.O=CCP
Product: COC(/N=C\F)PCC=O
Reaction energy: -152 ± 3 kJ/mol
Barrier: 245 ± 3 kJ/mol

Reactant: COC1=NC1F.O=CCP
Product: O[C@@H](CP)COC1=N[C@H]1F
Reaction energy: -59 ± 3 kJ/mol
Barrier: 349 ± 3 kJ/mol


Reactant: Cc1ccc(C2CCN2)cc1
Product: CC1=CC2NCCC=C2C=C1
Reaction energy: 25 ± 3 kJ/mol
Barrier: 239 ± 9 kJ/mol

Reactant: Cc1ccc(C2CCN2)cc1
Product: C=Cc1ccc(C)cc1.C=N
Reaction energy: 56 ± 3 kJ/mol
Barrier: 254 ± 9 kJ/mol


Reactant: CCC(O)(COCN)N=C=O
Product: CCC(=O)COCN.N=C=O
Reaction energy: 53 ± 3 kJ/mol
Barrier: 197 ± 3 kJ/mol

Reactant: CCC(O)(COCN)N=C=O
Product: C=N.CCC(O)(CO)N=C=O
Reaction energy: 77 ± 3 kJ/mol
Barrier: 206 ± 3 kJ/mol

Reactant: CCC(O)(COCN)N=C=O
Product: C=C.NCOC/C(O)=N/C=O
Reaction energy: 138 ± 3 kJ/mol
Barrier: 303 ± 3 kJ/mol


Reactant: CCOC1CN1.O=C1S[C@@H]2C[C@H]12
Product: CCO[C@@H]1CN1C(=O)[C@H]1C[C@H]1S
Reaction energy: -94 ± 4 kJ/mol
Barrier: 59 ± 4 kJ/mol

Reactant: CCOC1CN1.O=C1S[C@@H]2C[C@H]12
Product: CCOC1CN1C(=O)SC1CC1
Reaction energy: -110 ± 4 kJ/mol
Barrier: 334 ± 9 kJ/mol

Reactant: CCOC1CN1.O=C1S[C@@H]2C[C@H]12
Product: CCO[C@H]1CN1[C@H]1C[C@H]1SC=O
Reaction energy: -46 ± 4 kJ/mol
Barrier: 386 ± 9 kJ/mol


Reactant: C=N[C@@H](C)[C@](C)(O)C(C)C
Product: CC(C)[C@@]1(C)OCN[C@H]1C
Reaction energy: -29 ± 3 kJ/mol
Barrier: 261 ± 3 kJ/mol

Reactant: C=N[C@@H](C)[C@](C)(O)C(C)C
Product: C=NC(C)C(=C)C(C)C.O
Reaction energy: 66 ± 3 kJ/mol
Barrier: 289 ± 3 kJ/mol

Reactant: C=N[C@@H](C)[C@](C)(O)C(C)C
Product: C.C=NC(C)C(=O)C(C)C
Reaction energy: 29 ± 3 kJ/mol
Barrier: 361 ± 3 kJ/mol

Reactant: C=N[C@@H](C)[C@](C)(O)C(C)C
Product: CC(C)CN1[C@@H](C)[C@@]1(C)O
Reaction energy: 31 ± 3 kJ/mol
Barrier: 377 ± 9 kJ/mol

Reactant: C=N[C@@H](C)[C@](C)(O)C(C)C
Product: C=NC(C)C(C)=O.CCC
Reaction energy: 41 ± 3 kJ/mol
Barrier: 377 ± 3 kJ/mol

Reactant: C=N[C@@H](C)[C@](C)(O)C(C)C
Product: C[C@@H]1NCC(C)(C)[C@@]1(C)O
Reaction energy: -55 ± 3 kJ/mol
Barrier: 395 ± 3 kJ/mol